Substituent effects on [R]C1COCO1, calculated (gas phase, no zero-point energy; closed-shell steps only; lowest routes found)

R = methyl: CC1COCO1 → C/C=C/OCO

| R | barrier (kcal/mol) | reaction energy (kcal/mol) |
|---|---|---|
| dihydroxyboryl | 81.6 ± 0.6 | 1.1 ± 0.6 |
| 2-furyl | 72.7 ± 0.4 | 1.5 ± 0.4 |
| cyclopropyl | 75.8 ± 0.3 | 7.4 ± 0.3 |
| aminomethyl | 81.3 ± 0.5 | 7.9 ± 0.5 |
| bromo | 86.0 ± 0.4 | 10.1 ± 0.4 |
| amino | 64.6 ± 0.4 | 13.3 ± 0.4 |
| hydroxymethyl | 85.2 ± 0.3 | 9.0 ± 0.3 |
| chloromethyl | 84.2 ± 0.5 | 7.1 ± 0.5 |
| silyl | 79.1 ± 0.4 | -1.6 ± 0.4 |
| cyclobutyl | 79.4 ± 0.4 | 6.9 ± 0.4 |
| methoxy | 76.5 ± 0.3 | 17.7 ± 0.3 |
| 2-oxopropyl | 80.7 ± 0.4 | 8.7 ± 0.4 |
| allyl | 80.6 ± 0.3 | 7.8 ± 0.3 |
| isopropyl | 79.8 ± 0.3 | 8.1 ± 0.3 |
| methoxymethyl | 83.7 ± 0.3 | 8.1 ± 0.3 |
| 4-fluorophenyl | 75.4 ± 0.8 | 3.8 ± 0.8 |
| ethyl | 79.7 ± 0.3 | 7.9 ± 0.3 |
| methyl | 79.6 ± 0.2 | 7.6 ± 0.2 |
| tert-butyl | 80.7 ± 0.4 | 8.2 ± 0.4 |
| H | 82.3 ± 0.2 | 4.1 ± 0.2 |
| trifluoromethoxy | 86.4 ± 0.7 | 15.0 ± 0.7 |
| dimethylphosphino | 75.2 ± 0.6 | 2.6 ± 0.6 |
| methoxycarbonyl | 81.9 ± 0.4 | -0.9 ± 0.4 |
| acetoxy | 82.9 ± 0.4 | 14.6 ± 0.4 |
| mercapto | 76.4 ± 0.4 | 8.1 ± 0.4 |
| cyanomethyl | 85.4 ± 0.6 | 7.5 ± 0.6 |
| propargyl | 84.1 ± 0.3 | 8.0 ± 0.3 |